Computed reactions, easiest found (gas phase, no zero-point energy; products apart; machine-learned potential, ±0.7 kcal/mol)

Reactions of Nc1ccc(C(N)(O)CC(F)F)cc1
* N.Nc1ccc(C(=O)CC(F)F)cc1, activation energy 42.5 kcal/mol, energy change 4.8 kcal/mol  (loss of ammonia)
* N=C(CC(F)F)c1ccc(N)cc1.O, activation energy 55.5 kcal/mol, energy change 10.7 kcal/mol  (loss of water)
* CC(F)F.NC(=O)c1ccc(N)cc1, activation energy 66.5 kcal/mol, energy change -5.3 kcal/mol

* * *

Reactions of C#CCC(N)(O)CC
* C#CCC(=O)CC.N, activation energy 40.3 kcal/mol, energy change 9.7 kcal/mol  (loss of ammonia)
* C=C=C.CCC(=N)O, activation energy 52.9 kcal/mol, energy change 11.0 kcal/mol
* C#CCC(=N)CC.O, activation energy 55.9 kcal/mol, energy change 14.4 kcal/mol  (loss of water)
* C#CC.CCC(N)=O, activation energy 68.7 kcal/mol, energy change -1.6 kcal/mol
* C#CCC(N)=O.CC, activation energy 80.2 kcal/mol, energy change -1.0 kcal/mol  (loss of ethane)

* * *

Reactions of CC(=O)OCC(N)O
* CC(=O)OCC=O.N, activation energy 39.1 kcal/mol, energy change 14.1 kcal/mol  (loss of ammonia)
* C[C@]1(O)OC[C@H](N)O1, activation energy 45.4 kcal/mol, energy change 7.1 kcal/mol
* C[C@]1(O)N[C@@H](O)CO1, activation energy 48.8 kcal/mol, energy change 7.2 kcal/mol
* CC(=O)OCC=N.O, activation energy 56.9 kcal/mol, energy change 16.1 kcal/mol  (loss of water)
* CC(=O)OC(N)CO, activation energy 62.3 kcal/mol, energy change 1.2 kcal/mol
* C=C(N)O.CC(=O)O, activation energy 65.3 kcal/mol, energy change 10.5 kcal/mol  (loss of acetic acid)
* COC(C)=O.N=CO, activation energy 87.4 kcal/mol, energy change 13.5 kcal/mol

* * *

Reactions of N#Cc1ccc(CC(N)(O)CO)cc1
* N.N#Cc1ccc(CC(=O)CO)cc1, activation energy 38.2 kcal/mol, energy change 10.3 kcal/mol  (loss of ammonia)
* N#Cc1ccc(CC(=N)CO)cc1.O, activation energy 52.1 kcal/mol, energy change 13.1 kcal/mol  (loss of water)
* C=C1C=CC(C#N)=CC1.NC(=O)CO, activation energy 60.9 kcal/mol, energy change 32.0 kcal/mol
* C=C1C=CC(C#N)=CC1.N=C(O)CO, activation energy 67.2 kcal/mol, energy change 44.7 kcal/mol
* N#CC1=CC=C2C[C@](N)(CO)O[C@H]2C1, activation energy 87.6 kcal/mol, energy change 23.3 kcal/mol
* CO.N#Cc1ccc(CC(=N)O)cc1, activation energy 101.6 kcal/mol, energy change 15.1 kcal/mol  (loss of methanol)

* * *

Reactions of NC(O)Cc1ccncc1
* N.O=CCc1ccncc1, activation energy 41.4 kcal/mol, energy change 12.9 kcal/mol  (loss of ammonia)
* N=CCc1ccncc1.O, activation energy 55.2 kcal/mol, energy change 14.7 kcal/mol  (loss of water)
* N/C=C/c1ccncc1.O, activation energy 58.8 kcal/mol, energy change 12.2 kcal/mol  (loss of water)
* N.O/C=C/c1ccncc1, activation energy 64.3 kcal/mol, energy change 17.5 kcal/mol  (loss of ammonia)
* Cc1ccncc1.NC=O, activation energy 66.6 kcal/mol, energy change 0.7 kcal/mol
* N[C@H]1CC2=CC=NC[C@H]2O1, activation energy 89.2 kcal/mol, energy change 24.5 kcal/mol
* O[C@H]1C[C@@]2(C=CN=CC2)N1, activation energy 89.7 kcal/mol, energy change 40.0 kcal/mol

* * *

Reactions of NC(O)(CO)Cc1ccncc1
* N.O=C(CO)Cc1ccncc1, activation energy 36.4 kcal/mol, energy change 10.2 kcal/mol  (loss of ammonia)
* N[C@]1(O)CO[C@@]2(C=CN=CC2)C1, activation energy 70.6 kcal/mol, energy change 26.4 kcal/mol
* Cc1ccncc1.NC(=O)CO, activation energy 71.0 kcal/mol, energy change -0.5 kcal/mol
* CO.NC(=O)Cc1ccncc1, activation energy 84.9 kcal/mol, energy change 3.9 kcal/mol  (loss of methanol)
* N[C@]1(CO)CC2=CC=NC[C@@H]2O1, activation energy 89.7 kcal/mol, energy change 26.6 kcal/mol